Computed reactant, transition state and product (gas phase, electronic energies; from a machine-learned potential, ±0.5 kcal/mol)

C#CN(C=O)NC → C=C=NC=O.C=N

Start (Å)
C 0.986 -1.876 1.365
C 0.824 -0.802 0.846
N 0.558 0.393 0.274
C 1.561 1.252 -0.141
O 2.736 1.020 -0.031
N -0.775 0.794 0.060
C -1.472 -0.113 -0.847
H 1.156 -2.820 1.819
H 1.126 2.160 -0.576
H -1.232 0.803 0.963
H -2.510 0.208 -0.903
H -1.432 -1.155 -0.521
H -1.027 -0.031 -1.835

Saddle point (Å), 41.2 kcal/mol above the start
C 0.344 -1.770 0.706
C 0.852 -0.644 0.939
N 0.728 0.617 0.739
C 1.720 1.419 0.148
O 2.899 1.260 0.312
N -0.820 0.897 -0.303
C -1.323 -0.292 -0.749
H 0.263 -2.802 0.965
H 1.273 2.236 -0.424
H -1.341 1.201 0.515
H -2.329 -0.545 -0.430
H -0.671 -1.231 -0.157
H -1.094 -0.513 -1.787

Product (Å), -12.4 kcal/mol from the start
C 0.453 -2.006 0.929
C 0.834 -0.765 1.105
N 1.147 0.390 1.335
C 1.945 1.198 0.483
O 3.139 1.238 0.551
N -1.125 1.164 -0.753
C -1.874 0.364 -1.398
H 1.067 -2.812 1.296
H 1.331 1.812 -0.183
H -1.576 1.453 0.115
H -2.859 0.044 -1.060
H -0.461 -2.216 0.398
H -1.521 -0.030 -2.345

Bond lengths, start to saddle to product (Å; atoms in order): N3–N6 1.41, 1.89, 3.18; C7–H12 1.09, 1.29, 3.45; C1–H12 3.15, 1.44, 1.08


O=C[C@H](O)[C@@H](O)CS → O[C@@H]1[C@@H](O)CS[C@@H]1O

Start (Å)
O 1.258 -0.300 2.190
C 0.774 0.507 1.428
C -0.628 0.331 0.900
O -1.167 -0.884 1.335
C -0.756 0.441 -0.627
O -0.286 1.695 -1.069
C -0.128 -0.718 -1.389
S 1.688 -0.666 -1.447
H 1.311 1.418 1.136
H -1.192 1.182 1.305
H -0.533 -1.245 1.972
H -1.827 0.419 -0.840
H 0.661 1.603 -1.230
H -0.459 -1.667 -0.980
H -0.442 -0.658 -2.430
H 1.914 -1.205 -0.245

Saddle point (Å), 39.7 kcal/mol above the start
O 1.496 -0.641 1.703
C 1.012 0.344 0.984
C -0.518 0.371 0.820
O -1.056 -0.802 1.363
C -0.915 0.445 -0.648
O -0.627 1.709 -1.205
C -0.179 -0.688 -1.366
S 1.563 -0.500 -0.893
H 1.502 1.318 1.034
H -0.891 1.262 1.336
H -0.335 -1.189 1.887
H -1.991 0.309 -0.743
H 0.327 1.821 -1.248
H -0.547 -1.653 -1.030
H -0.272 -0.599 -2.444
H 1.618 -1.253 0.453

Product (Å), -8.6 kcal/mol from the start
O 1.600 -0.584 1.753
C 1.080 0.219 0.716
C -0.463 0.286 0.759
O -0.992 -0.938 1.213
C -0.945 0.483 -0.667
O -0.670 1.796 -1.113
C -0.206 -0.565 -1.486
S 1.527 -0.399 -0.948
H 1.513 1.206 0.850
H -0.783 1.119 1.389
H -0.536 -1.149 2.033
H -2.024 0.344 -0.727
H 0.261 1.829 -1.359
H -0.580 -1.561 -1.269
H -0.266 -0.360 -2.551
H 1.667 -1.480 1.410

Bond lengths, start to saddle to product (Å; atoms in order): S8–H16 1.34, 1.54, 2.60; O1–H16 2.68, 1.40, 0.96; C2–S8 3.24, 2.13, 1.83